Easiest reactions found, calculated (gas phase, no zero-point energy; products apart)

# C=C1NC2OC(O)=C1O2

| product | barrier (kcal/mol) | reaction energy (kcal/mol) | kind |
|---|---|---|---|
| C=c1[nH+]co/c1=C(\[O-])O | 3.1 ± 0.6 | -42.9 ± 0.6 | ring opening |
| CC1=C2OC(N1)OC2=O | 24.3 ± 0.6 | -17.6 ± 0.6 | [1,5] hydrogen shift |

# CC/N=N/CC(C)(N)S

| product | barrier (kcal/mol) | reaction energy (kcal/mol) | kind |
|---|---|---|---|
| CC/N=N/CC(C)([NH3+])[S-] | 30.3 ± 0.6 | 18.6 ± 0.6 | [1,3] hydrogen shift |
| CC/N=N/CC(C)=N.S | 41.1 ± 0.6 | 16.0 ± 0.6 | loss of hydrogen sulfide |
| C.CC/N=N/CC(N)=S | 84.7 ± 2.1 | 2.5 ± 0.6 | loss of methane |